Computed reactant, transition state and product (electronic energies, gas phase; ±0.6 kcal/mol)

O=C1NC(=O)C(CO)N1 → C=O.O=c1[nH]cc(O)[nH]1 (loss of formaldehyde)

Reactant (Å):
O 1.79 -2.66 -0.26
C 1.20 -1.63 -0.09
N -0.15 -1.42 0.03
C -0.48 -0.06 0.38
C 0.87 0.63 0.27
O 1.08 1.82 0.35
N 1.78 -0.36 0.02
C -1.48 0.61 -0.56
O -1.77 1.91 -0.13
H -0.74 -2.21 0.23
H -0.84 0.03 1.41
H 2.77 -0.20 -0.12
H -1.07 0.58 -1.58
H -2.41 0.05 -0.56
H -0.93 2.37 -0.02

Transition state (Å), 46 kcal/mol above it:
O 1.72 -2.57 -0.59
C 1.13 -1.62 -0.14
N -0.12 -1.55 0.41
C -0.48 -0.23 0.73
C 0.66 0.53 0.47
O 0.80 1.81 0.54
N 1.60 -0.30 -0.08
C -1.47 0.83 -0.80
O -1.37 2.06 -0.53
H -0.72 -2.35 0.42
H -1.20 -0.01 1.49
H 2.47 0.00 -0.48
H -0.88 0.38 -1.61
H -2.40 0.31 -0.57
H -0.10 2.18 0.12

Product (Å), at 38 kcal/mol:
O 1.81 -2.69 -0.49
C 1.21 -1.75 -0.00
N 0.10 -1.77 0.81
C -0.24 -0.48 1.24
C 0.62 0.36 0.64
O 0.75 1.70 0.67
N 1.48 -0.40 -0.14
C -1.76 1.32 -1.53
O -1.58 2.25 -0.78
H -0.26 -2.63 1.17
H -1.06 -0.28 1.91
H 2.30 -0.05 -0.61
H -1.05 0.49 -1.61
H -2.66 1.29 -2.17
H -0.04 2.09 0.27

Bond lengths, start to saddle to product (Å; atoms in order): C4-C8 1.53, 2.10, 3.64; O9-H15 0.96, 1.43, 1.86; O6-H15 2.12, 1.06, 0.97


O=C(CN[N+](=O)[O-])NCBr → O=C(C/N=[N+](\[O-])O)NCBr ([1,3] hydrogen shift)

Reactant (Å):
C -0.88 0.81 -0.80
C -0.93 -0.51 -0.05
O -2.00 -1.06 0.14
N 0.26 -1.02 0.36
C 0.35 -2.31 0.92
N 0.43 1.44 -0.82
N 0.69 2.32 0.23
O 0.06 2.16 1.25
O 1.57 3.14 0.02
Br 0.74 -3.69 -0.43
H -1.13 0.58 -1.84
H -1.65 1.45 -0.39
H 1.10 -0.54 0.06
H 1.16 -2.38 1.63
H -0.60 -2.58 1.35
H 0.72 1.89 -1.67

Transition state (Å), 39 kcal/mol above it:
C -1.01 0.78 -0.78
C -0.98 -0.58 -0.09
O -2.01 -1.20 0.07
N 0.24 -1.00 0.34
C 0.40 -2.31 0.87
N 0.24 1.49 -0.81
N 0.56 2.28 0.19
O -0.02 2.47 1.23
O 1.69 2.83 -0.19
Br 0.81 -3.64 -0.52
H -1.33 0.62 -1.80
H -1.76 1.39 -0.27
H 1.05 -0.50 0.04
H 1.23 -2.35 1.56
H -0.53 -2.63 1.32
H 1.33 2.06 -1.20

Product (Å), at 8 kcal/mol:
C -1.06 0.74 -0.85
C -1.00 -0.55 -0.04
O -2.02 -1.12 0.30
N 0.25 -1.02 0.24
C 0.43 -2.28 0.84
N 0.20 1.46 -0.94
N 0.44 2.10 0.13
O -0.18 2.18 1.16
O 1.61 2.83 0.09
Br 0.59 -3.73 -0.48
H -1.35 0.48 -1.87
H -1.84 1.35 -0.40
H 1.03 -0.59 -0.23
H 1.34 -2.33 1.42
H -0.45 -2.53 1.43
H 1.92 2.69 -0.82

Changing bonds at start, saddle and product (Å; atoms numbered as listed): N6-H16 1.01, 1.29, 2.12; O9-H16 2.27, 1.31, 0.97


CNC(=O)CCC(C)=O → CNC1(O)CC=C(C)O1

Reactant (Å):
C 0.28 -1.23 0.72
C 0.96 0.12 0.83
O 0.46 1.03 1.47
N 2.17 0.22 0.22
C 2.84 1.51 0.17
C -1.20 -1.04 0.44
C -1.44 -0.40 -0.91
C -2.83 0.12 -1.17
O -0.55 -0.30 -1.73
H 0.74 -1.84 -0.06
H 0.41 -1.74 1.67
H 2.39 -0.46 -0.48
H 2.33 2.20 -0.50
H 2.85 1.94 1.17
H 3.86 1.35 -0.16
H -1.65 -0.41 1.21
H -1.74 -1.99 0.46
H -3.58 -0.61 -0.88
H -2.94 0.39 -2.21
H -2.99 1.01 -0.55

Transition state (Å), 41 kcal/mol above it:
C 0.24 -1.42 0.42
C 0.94 -0.11 0.62
O 0.30 0.78 1.29
N 2.18 0.12 0.25
C 2.78 1.45 0.34
C -1.22 -1.07 0.33
C -1.49 -0.24 -0.77
C -2.92 0.08 -1.15
O -0.55 0.31 -1.40
H 0.65 -1.89 -0.48
H 0.46 -2.05 1.28
H 2.59 -0.57 -0.35
H 2.34 2.11 -0.41
H 2.61 1.86 1.33
H 3.85 1.35 0.16
H -0.66 0.36 1.24
H -1.97 -1.70 0.79
H -3.64 -0.45 -0.53
H -3.07 -0.19 -2.19
H -3.08 1.15 -1.06

Product (Å), at 23 kcal/mol:
C 0.20 -1.47 0.82
C 0.68 -0.04 0.53
O 0.70 0.77 1.67
N 1.98 0.01 -0.03
C 2.44 1.34 -0.43
C -1.22 -1.44 0.35
C -1.42 -0.30 -0.32
C -2.62 0.20 -1.04
O -0.33 0.53 -0.36
H 0.80 -2.19 0.26
H 0.34 -1.68 1.88
H 2.02 -0.63 -0.80
H 1.77 1.82 -1.15
H 2.50 1.97 0.46
H 3.43 1.25 -0.86
H -0.21 0.93 1.92
H -1.95 -2.21 0.49
H -3.44 -0.51 -0.96
H -2.38 0.36 -2.09
H -2.93 1.16 -0.63

Changing bonds at start, saddle and product (Å; atoms numbered as listed): C6-H16 1.09, 1.78, 3.01; C2-O9 3.00, 2.55, 1.47; O3-H16 2.57, 1.05, 0.96